Loss of hydrogen chloride: 10 computed examples (electronic energies, gas phase; products apart; closed-shell steps only)

barrier, reaction energy in kcal/mol
C#CC1(Cl)CCO1 → C#CC1=CCO1.Cl: 40.8 ± 0.5, 20.3 ± 0.5
C#CC(CC)C(=C)Cl → C#CC(C#C)CC.Cl: 74.9 ± 0.6, 33.2 ± 0.6
C=C(NC)C(N)(Cl)OC → C=C(NC)C(=N)OC.Cl: 10.7 ± 0.6, 3.4 ± 0.6
O=NCCCCl → C=CCN=O.Cl: 62.0 ± 0.5, 19.6 ± 0.4
[SiH3]BCCCl → C=CB[SiH3].Cl: 52.8 ± 0.3, 15.6 ± 0.3
C=CC(C#CC)C(C)(Cl)Cl → C=C/C(C#CC)=C(/C)Cl.Cl: 53.9 ± 0.7, 7.3 ± 0.7
C#CC(CC)C(=C)Cl → C#CC(=C=C)CC.Cl: 71.6 ± 0.6, 27.7 ± 0.6
ClC/C=C(\CCl)[C@@]12C[C@@H]1C2 → C=C(/C=C\Cl)[C@@]12C[C@@H]1C2.Cl: 54.6 ± 0.7, 18.7 ± 0.7
C[C@H]1C[C@@]1(C#CS)C(=N)Cl → C[C@H]1C[C@]1(C#N)C#CS.Cl: 37.6 ± 0.7, 6.4 ± 0.7
O=NC(CCl)CCl → C=C(CCl)N=O.Cl: 60.6 ± 0.5, 13.1 ± 0.5